Easiest calculated reactions found for O=C/C=C/c1ccccc1, by partner (electronic energies, gas phase; relative to separate molecules; closed-shell steps only; from a machine-learned potential, ±4 kJ/mol)

| partner | products | barrier (kJ/mol) | reaction energy (kJ/mol) |
|---|---|---|---|
| formonitrile oxide | O=C[C@H]1ON=C[C@@H]1c1ccccc1 | 49 | -160 |
| phosphaethene | O=C/C=C/[C@@]12C=C[C@@H](C=C1)PC2 | 91 | -11 |
| vinyl alcohol | O=C[C@H]1C=C2C=CC=C[C@H]2[C@H](O)C1 | 142 | -32 |
| hydrogen cyanide | O=C[C@H]1C=C2C=CC=C[C@H]2C=N1 | 175 | +39 |
| hydrazine | NNC(C=O)Cc1ccccc1 | 202 | -60 |